Partners for O=C/C=C\[SiH3]: lowest calculated barriers found (electronic energies, gas phase; relative to separate molecules; from a machine-learned potential, ±0.6 kcal/mol)

ozone: O=C[C@@H]1OOO[C@@H]1[SiH3], barrier 2.2 kcal/mol, ΔE -48.0 kcal/mol
methyl azide: CN1N=N[C@@H]([SiH3])[C@H]1C=O, barrier 16.0 kcal/mol, ΔE -23.1 kcal/mol
vinyl alcohol: O[C@@H]1C[C@H]([SiH3])C=CO1, barrier 21.7 kcal/mol, ΔE -32.1 kcal/mol
methyl hydroperoxide: COOC([SiH3])/C=C\O, barrier 25.2 kcal/mol, ΔE -9.7 kcal/mol
acetic acid: CC(=O)OC([SiH3])CC=O, barrier 34.3 kcal/mol, ΔE -9.4 kcal/mol
hydroxylamine: NOC(O)/C=C\[SiH3], barrier 36.7 kcal/mol, ΔE -12.1 kcal/mol